Computed reactions and their energies (gas phase, electronic energies; relative to separate molecules; products apart, ions in contact; machine-learned potential, ±0.5 kcal/mol)

Reactions of CC(C)(P)NCO

| product | reaction energy (kcal/mol) |
|---|---|
| C=O.CC(C)(N)P | 17 |
| C=NC(C)(C)P.O | 13 |
| CC1(C)NCOP1.[H][H] | 6 |
| CC(C)(P)NC=O.[H][H] | 9 |


Reactions of COC/[O+]=C(/C)O

| product | reaction energy (kcal/mol) |
|---|---|
| C=[O+]COC(C)O | 28 |
| CC1(O)C=[O+]CO1.[H][H] | 44 |
| C=C([OH2+])OCOC | 50 |


Reactions of FC1=CCC1Cl.FCC#CON1OO1

| product | reaction energy (kcal/mol) |
|---|---|
| FC=C=C(ON1OO1)[C@H]1C[C@@H](Cl)[C@@H]1F | -43 |
| FC=C=C(ON1OO1)[C@H]1C[C@H](Cl)[C@@H]1F | -40 |
| FC=C=C(ON1OO1)[C@]1(F)CC[C@H]1Cl | -40 |